Loss of methanol, calculated (gas phase, no zero-point energy; products apart; closed-shell steps only; machine-learned potential, ±0.6 kcal/mol)

(barrier, reaction energy; kcal/mol)
COC(N)NC=S → CO.N/C=N/C=S: 52, 15
CO[C@H](N)[C@@](C)(O)/C(N)=C\O → CC(O)(C=N)/C(N)=C\O.CO: 62, 15
[BH3-][SH+]CCOC → CO.[BH3-][SH+]C=C: 67, 21
CCC(Br)(CCN)OC → C/C=C(\Br)CCN.CO: 78, 19
CCC(Br)(CCN)OC → C/C=C(/Br)CCN.CO: 79, 20
CCC1=C(F)C(CO)NC1=O → CCC1=C(F)C=NC1=O.CO: 124, 40